Isomers, calculated energies in eV (gas phase, no zero-point energy; best shapes found; from a machine-learned potential)

| isomer | energy |
|---|---|
| C=C(O)C(=C)C(C)=O | 0.00 |
| CC(=O)C1=C(C)OC1 | 0.45 ± 0.01 |
| C=C1OC/C1=C(/C)O | 1.01 ± 0.01 |
| C=C(O)C1=C(C)OC1 | 1.01 ± 0.01 |
| C=C=C(CO)C(=C)O | 1.27 ± 0.01 |
| CC12CC(O)=C1CO2 | 2.58 ± 0.01 |

---

| isomer | energy |
|---|---|
| CCC(C(C)=O)C1(O)CC1 | 0.00 |
| C=C(/C=C(\O)CC)OCC | 0.06 ± 0.02 |
| CCO/C(C)=C\C1(O)CC1 | 0.95 ± 0.02 |
| CCOC1(C)CC2(CC2)O1 | 1.08 ± 0.02 |

---

| isomer | energy |
|---|---|
| C/C(Cl)=C/N[SiH3] | 0.00 |
| C/C(Cl)=C(/N)[SiH3] | 0.57 ± 0.02 |
| C/C(Cl)=C(/[NH3+])[SiH2-] | 2.72 ± 0.02 |

---

| isomer | energy |
|---|---|
| CC(C)=CCC(=O)O | 0.00 |
| C=C(C)CCC(=O)O | 0.01 ± 0.01 |
| C=C(C)C(C)C(=O)O | 0.03 ± 0.01 |
| CC1=CC(O)(O)CC1 | 0.33 ± 0.01 |
| CC(C)=CC=C(O)O | 0.90 ± 0.01 |
| C=C(C)C1CC1(O)O | 1.61 ± 0.01 |

---

| isomer | energy |
|---|---|
| CN(C)C(=O)Cl | 0.00 |
| C/N=C(\Cl)OC | 0.88 ± 0.02 |
| CNC1(Cl)CO1 | 1.60 ± 0.02 |

---

| isomer | energy |
|---|---|
| CN(C)C1=CCCNC1=O | 0.00 |
| CN(C)[C@H]1C(=O)N2CC[C@@H]12 | 1.97 ± 0.03 |
| CN(C)C(=C=O)C1CCN1 | 2.31 ± 0.03 |
| CN(C)/C(=C\[O-])C1CC=[NH+]1 | 4.09 ± 0.09 |
| C[NH+](C)/C([C-]=O)=C1\CCN1 | 4.61 ± 0.03 |